Substituent effects on [R][SiH2]Cl with methanethiol, calculated (gas phase, no zero-point energy; reactants and products apart; closed-shell steps only; lowest routes found; ±0.4 kcal/mol)

R = 2-hydroxyethyl: CS.OCC[SiH2]Cl → OCC[SiH](Cl)CS.[H][H]

R,barrier / kcal/mol,reaction energy / kcal/mol
dimethylamino,68.0,2.9
H,69.5,2.8
cyano,70.4,1.4
2-hydroxyethyl,71.2,2.5
chloro,71.6,1.6
methoxy,73.0,2.1
isopropyl,75.0,2.2
methyl,75.1,2.4